Hydrogen shift, carried by another molecule, calculated reaction energy and barrier (gas phase, no zero-point energy; reactants and products apart; closed-shell steps only; ±0.02 eV)

reaction energy, barrier in eV
C#[N+][O-].C=CCCO>>C=CCCO.[C-]#[N+]O  0.64  2.38
C=CS(C)=O.c1cc[nH]c1>>C1=CCN=C1.C=CS(C)=O  0.64  1.84
C#[N+][O-].C=CBr>>C=CBr.[C-]#[N+]O  0.64  3.08
C[C@@H](F)[C@H]1CS1.OC1=CC1Cl>>C[C@@H](F)[C@H]1CS1.O=C1CC1Cl  -0.55  1.65
C=CN.C=CO>>C=CN.CC=O  -0.40  1.49